Computed activation energies (gas phase, no zero-point energy; from a machine-learned potential, ±0.03 eV)

Reactant: COC[N+]#Cc1ccc(F)cc1
Product: C=N[CH+]c1ccc(F)cc1.C=O
Barrier: 1.29 eV

Reactant: COC[N+]#Cc1ccc(F)cc1
Product: C=O.C[N+]#Cc1ccc(F)cc1
Barrier: 2.68 eV

Reactant: COC[N+]#Cc1ccc(F)cc1
Product: C/[O+]=C/N[C]c1ccc(F)cc1
Barrier: 3.48 eV

Reactant: COC[N+]#Cc1ccc(F)cc1
Product: FC1=CCC(C2=NCOC2)=C[CH+]1
Barrier: 3.61 eV


Reactant: C[C@H](SCCO)[C@H](O)Cl
Product: CC(C=O)SCCO.Cl
Barrier: 1.24 eV

Reactant: C[C@H](SCCO)[C@H](O)Cl
Product: C/C(=C\O)SCCO.Cl
Barrier: 1.96 eV

Reactant: C[C@H](SCCO)[C@H](O)Cl
Product: C=CS[C@@H](C)[C@H](O)Cl.O
Barrier: 3.14 eV

Reactant: C[C@H](SCCO)[C@H](O)Cl
Product: C/C(=C/Cl)SCCO.O
Barrier: 3.38 eV

Reactant: C[C@H](SCCO)[C@H](O)Cl
Product: C=O.CS[C@@H](C)[C@H](O)Cl
Barrier: 4.03 eV